[R]C(Br)CCl (loss of hydrogen bromide): computed barriers for 5 substituents R (gas phase, no zero-point energy; products apart; closed-shell steps only; lowest routes found; ±0.5 kcal/mol)

R = 4-fluorophenyl: Fc1ccc(C(Br)CCl)cc1 → Br.Fc1ccc(/C=C/Cl)cc1

R,barrier relative to R = H / kcal/mol,reaction energy / kcal/mol
4-fluorophenyl,-13,19
ethynyl,-8,16
silyl,-6,18
acetyl,-2,19
H,0,22
(R = H: 65 kcal/mol)